Calculated barriers (electronic energies, gas phase; relative to separate molecules; closed-shell steps only)

reactant: C=C=NB=O.CC1(O)C=NO1
product: C=C=NB(O)O/N=C\C(C)=O
barrier: -42 ± 3 kJ/mol

reactant: C=C(C)C#CC(C)(C)CCl
product: CC(C)=C=C1C(Cl)C1(C)C
barrier: 326 ± 3 kJ/mol

reactant: C=C(C)C#CC(C)(C)CCl
product: C#CC(=C)C.C=C(C)CCl
barrier: 435 ± 3 kJ/mol

reactant: C=C=CC#CO
product: CC1=CC1=C=O
barrier: 185 ± 2 kJ/mol

reactant: C=C=CC#CO
product: C=C=CC=C=O
barrier: 247 ± 1 kJ/mol

reactant: C=C=CC#CO
product: C#CC=C=CO
barrier: 254 ± 1 kJ/mol

reactant: CCOC(=S)COc1ccccc1
product: C=C.O=C(S)COc1ccccc1
barrier: 199 ± 4 kJ/mol

reactant: CCOC(=S)COc1ccccc1
product: C=C.OC(=S)COc1ccccc1
barrier: 272 ± 4 kJ/mol

reactant: CCOC(=S)COc1ccccc1
product: CCOC(=S)C=O.c1ccccc1
barrier: 478 ± 4 kJ/mol